Easiest reactions found, calculated (gas phase, no zero-point energy; reactants and products apart; closed-shell steps only; machine-learned potential, ±0.8 kcal/mol)

product, reaction energy, barrier (kcal/mol)

C=C(CS)NN.CC/C=C/PC
C/C=C\[C@H](C[C@@H](CS)NN)PC	-17.4	42.4
C=C(CSC(CCC)PC)NN	-23.1	44.8
C=C(CS)NNC(CCC)PC	-17.8	56.0

CC(C)(C)CNN
CC(C)(C)C=N.N	-15.3	71.9
CC(C)(C)/C=N/N.[H][H]	20.6	98.3